Calculated reaction energies (gas phase, electronic energies; relative to separate molecules; products apart, ions in contact; closed-shell steps only; ±0.7 kcal/mol)

From C=C(N)C(C)F.O[C@@H]1S[C@@]1(F)Cl

| product | reaction energy (kcal/mol) |
|---|---|
| CC(=[NH2+])C(C)F.O=CC(F)([S-])Cl | -13 |

---

From COC1=NC=C(C)CN[C]1

| product | reaction energy (kcal/mol) |
|---|---|
| COC1=C=NCC(C)C=N1 | 12 |

---

From C=CN(O)[C@@](C)(N)[C@@H](C)F

| product | reaction energy (kcal/mol) |
|---|---|
| C/C=N\O.C=C(N)C(C)F | 6 |
| C/C(N)=C(\C)F.C/C=N\O | 6 |
| C=CNO.CC(=N)C(C)F | 18 |
| C=CN(O)C(C)(N)C=C.F | 18 |
| C=C=N[C@@](C)(N)[C@@H](C)F.O | -20 |
| C=CC(C)(N)/[N+]([O-])=C/C.F | 9 |
| C[C@@H]1N[C@@](C)([C@@H](C)F)N1O | 3 |

---

From C=C(C)P1OS1.CP1C=C(Br)C1

| product | reaction energy (kcal/mol) |
|---|---|
| C=C(C[C@@H]1[C@@H](Br)CP1C)P1OS1 | -26 |
| CP1C=C(Br)C1C(C)(C)P1OS1 | -24 |
| C[C@@H](C[C@H]1C(Br)=CP1C)P1OS1 | -21 |

---

From COC1=NSC(F)(Cl)O1

| product | reaction energy (kcal/mol) |
|---|---|
| COC1(Cl)N=[S+][C-](F)O1 | 38 |
| COC#[N+][S-].O=C(F)Cl | 45 |
| COC1(F)N=[S+][C-](Cl)O1 | 27 |
| CN1SC(F)(Cl)OC1=O | -12 |
| COC(F)(Cl)SN=C=O | 1 |

---

From CCC(C)(C)C(F)Br

| product | reaction energy (kcal/mol) |
|---|---|
| CC(C)[C@@H](C)[C@H](F)Br | 1 |